Isomers, calculated energies in kcal/mol (gas phase, no zero-point energy; best shapes found; ±0.7 kcal/mol)

isomer,energy
CC1=NC(CO)OCC1,0.0
CC1=CCOC(CO)N1,5.4
CC(=N)CCO/C=C\O,21.2

---

isomer,energy
O=CONC(=O)C(O)CO,0.0
O=C1NO[C@@H](O)[C@@H](O)[C@@H]1O,2.5
O=C[C@@H](O)[C@H](O)C(=O)NO,5.0
OC1=NO[C@@H](O)[C@@H](O)[C@@H]1O,10.4
O=C(NO)C(O)/C(O)=C\O,13.3